Easiest reactions found, calculated (gas phase, electronic energies; relative to separate molecules; closed-shell steps only; from a machine-learned potential)

reaction, reaction energy, barrier (kJ/mol)
C=P.FC(F)(F)c1ccc(CN=C=S)cc1>>CPC1C=C(C(F)(F)F)C=C/C1=C\N=C=S,-29 ± 5,98 ± 5
C=P.FC(F)(F)c1ccc(CN=C=S)cc1>>C=PS/C=N/Cc1ccc(C(F)(F)F)cc1,-75 ± 5,168 ± 5
C=P.FC(F)(F)c1ccc(CN=C=S)cc1>>C=P[C@@]1(CN=C=S)C=C[C@H](C(F)(F)F)C=C1,22 ± 5,192 ± 5
C=P.S=C=NCc1ccccc1>>S=C=NCC1=C[C@H]2C=C[C@@H]1PC2,-36 ± 4,74 ± 4
C=P.S=C=NCc1ccccc1>>S=C=NC[C@@]12C=C[C@@H](C=C1)PC2,-34 ± 4,76 ± 4
C=P.S=C=NCc1ccccc1>>PCC(=S)/N=C\c1ccccc1,-62 ± 4,113 ± 4
C=P.S=C=NCc1ccccc1>>C=PN(C=S)Cc1ccccc1,-103 ± 4,162 ± 4
C=P.S=C=NCc1ccccc1>>C=P[C@@H]1C=C[C@@H](CN=C=S)C=C1,29 ± 4,192 ± 4
C=P.NC(=O)CN=C=S>>CPOC(=N)CN=C=S,-90 ± 3,77 ± 3
C=P.NC(=O)CN=C=S>>CPO/C(N)=C/N=C=S,-61 ± 3,99 ± 3
C=P.NC(=O)CN=C=S>>NC(=O)/C=N/C(=S)CP,-58 ± 3,120 ± 3
C=P.NC(=O)CN=C=S>>CPNC(=O)CN=C=S,-139 ± 3,176 ± 3
C=P.S=C=NCCCl>>CPC(=S)/N=C/CCl,-67 ± 2,115 ± 2
C=P.S=C=NCCCl>>PCC(=S)/N=C/CCl,-55 ± 2,125 ± 2
C=P.S=C=NCCCl>>S=C1CPN1CCCl,-131 ± 2,132 ± 3
C=P.S=C=NCCCl>>C=PN(C=S)CCCl,-101 ± 2,157 ± 2
C=P.S=C=NCCCl>>C=PS/C=N/CCCl,-77 ± 2,178 ± 2
C=P.S=C=NCCc1ccccc1>>CPC(=S)/N=C\Cc1ccccc1,-69 ± 4,113 ± 4
C=P.S=C=NCCc1ccccc1>>CPC(=S)/N=C/Cc1ccccc1,-69 ± 4,124 ± 4
C=P.S=C=NCCc1ccccc1>>C=PC1C=CC=C(CCN=C=S)C1,26 ± 4,189 ± 4
C=P.S=C=NCCc1ccccc1>>C=P/C(S)=N\CCc1ccccc1,-26 ± 4,236 ± 4
C=P.S=C=NCCc1ccccc1>>CPC(CN=C=S)c1ccccc1,-118 ± 4,289 ± 4
CC(=O)CCN=C=S.P>>CC(=O)CCN(P)C=S,-70 ± 3,231 ± 3
CC(=O)CCN=C=S.P>>CC(=O)CC/N=C(\P)S,-15 ± 3,242 ± 3
CC(=O)CCN=C=S.P>>CC(=O)CCNC(P)=S,-79 ± 3,243 ± 3
CC(=O)CCN=C=S.P>>CC(=O)CC/N=C/SP,-53 ± 3,253 ± 3
CC(=O)CCN=C=S.P>>CC(CCN=C=S)OP,-73 ± 3,259 ± 3
CCN=C=S.P>>CC/N=C(\P)S,-11 ± 2,162 ± 2
CCN=C=S.P>>CC/N=C/SP,-49 ± 2,252 ± 2
C=CCN=C=S.P>>CC(P)CN=C=S,-112 ± 2,194 ± 2
C=CCN=C=S.P>>PCCCN=C=S,-106 ± 2,201 ± 2
C=CCN=C=S.P>>C=CC/N=C(\P)S,-11 ± 2,245 ± 2